Computed reactions, easiest found (gas phase, electronic energies; relative to the pair in contact; products in contact; from a machine-learned potential, ±0.5 kcal/mol)

CC(C)CCCl.[F-]

| product | reaction energy (kcal/mol) | barrier (kcal/mol) |
|---|---|---|
| C=CC(C)C.F.[Cl-] | -16.0 | 7.1 |
| CC(C)CCF.[Cl-] | -24.1 | 8.4 |
| C=C.C=CC.F.[Cl-] | 5.3 | 56.0 |
| C.C=CCCCl.[F-] | 17.2 | 71.9 |
| CC(C)CF.[CH2-]Cl | 50.5 | 92.1 |


CC(Cl)C1CCC1.[F-]

| product | reaction energy (kcal/mol) | barrier (kcal/mol) |
|---|---|---|
| C=CC1CCC1.F.[Cl-] | -14.5 | 9.5 |
| CC(F)C1CCC1.[Cl-] | -26.3 | 10.6 |
| C/C=C/CCCF.[Cl-] | -27.6 | 63.9 |
| C[C@@H](Cl)[C@@H]1C[C@@H]1C.[F-] | 1.9 | 64.8 |
| [CH2-]CC[C@@H](F)[C@@H](C)Cl | 39.1 | 89.6 |


C=CC(C)Cl.[F-]

| product | reaction energy (kcal/mol) | barrier (kcal/mol) |
|---|---|---|
| C=CC=C.F.[Cl-] | -18.2 | 10.6 |
| C=CC(C)F.[Cl-] | -25.7 | 12.5 |